Calculated relative energies of isomers, kcal/mol (electronic energies, gas phase; best shapes found; ±0.5 kcal/mol)

O=CC[C@H](O)/C=C/C(=O)[C@H]1CO1 < O=CC[C@@H](/C=C\O)C(=O)[C@H]1CO1 < O=C(/C=C/[C@@H](O)[C@@H]1CO1)[C@H]1CO1
0.0, 1.8, 23.2